Calculated relative energies of isomers, kcal/mol (gas phase, electronic energies; best shapes found; ±0.5 kcal/mol)

NC/C=C(\N)C=O  0.0
NC/C=C(/N)C=O  6.1
NCC1OC=C1N  33.6
N=C=COCCN  39.4
NCC1[NH2+][C-]=CO1  62.9

---

CCC(Cl)C(F)=S  0.0
FC1(CCl)CCS1  1.9
CCS/C(F)=C/Cl  10.1
CCS/C=C(\F)Cl  11.3

---

CC/C=C/C(=O)CC  0.0
C/C=C(O)/C=C/CC  9.5
CC/C(O)=C/C1CC1  18.1
CCC=C=C(O)CC  26.4

---

S=C1CCCNS1  0.0
N=CCCC(=S)S  3.8
C=NSC(=S)CC  13.8
NCCC=C1SS1  17.8